Reactions found by calculation (gas phase, no zero-point energy; products apart)

reactant: ClC[C@@H]1C[C@:3](C=[NH:4])([O:2][CH3:1])C1
product: ClCC1C[C:3](=C[NH2:4])C1.[CH2:1]=[O:2]
bonds: broken C1-H5, O2-C3; formed N4-H5
reaction energy: 67 ± 3 kJ/mol
barrier: 226 ± 3 kJ/mol

reactant: CO[C@@:1]1(C=N)[CH2:2][C@@H:3](CCl)[CH2:4]1
product: CO[C:1](C=N)=[CH2:2].ClC[CH:3]=[CH2:4]
bonds: broken C1-C4, C2-C3
reaction energy: 91 ± 3 kJ/mol
barrier: 236 ± 9 kJ/mol

reactant: CO[C@]1(C=N)C[C@H:2]([CH2:3][Cl:4])[CH2:1]1
product: CO[C@]1(C=N)C[C@H:2]([Cl:4])[CH2:3][CH2:1]1
bonds: broken C1-C2, C3-Cl4; formed C1-C3, C2-Cl4
reaction energy: -72 ± 3 kJ/mol
barrier: 266 ± 3 kJ/mol

reactant: CO[C@@]1(C=N)C[C@@H:1]([CH2:2][Cl:3])C1
product: COC1(C=N)C[C:1](=[CH2:2])C1.[ClH:3]
bonds: broken C1-H4, C2-Cl3; formed Cl3-H4
reaction energy: 87 ± 3 kJ/mol
barrier: 266 ± 3 kJ/mol

reactant: CO[C@@:1]1([CH:2]=N)C[C@@H](CCl)[CH2:3]1
product: CO[C:1](CC(CCl)[CH3:3])=[C:2]=N
bonds: broken C1-C3, C2-H4; formed C3-H4
reaction energy: 39 ± 3 kJ/mol
barrier: 404 ± 3 kJ/mol


reactant: C=[C:1]=[C:2](/C=C\C)CC(=O)[CH2:3]Cl
product: C=[CH:1][C@@:2]1(/C=C\C)CC(=O)[C@H:3]1Cl
bonds: broken C3-H4; formed C1-H4, C2-C3
reaction energy: -30 ± 3 kJ/mol
barrier: 220 ± 9 kJ/mol